Lowest calculated barriers found (electronic energies, gas phase; relative to separate molecules; products in contact; closed-shell steps only)

reaction, barrier, reaction energy (kcal/mol)
C[N+](C)=CC([SiH3])CN>>C=N.C[NH+](C)/C=C/[SiH3],33 ± 1,20 ± 1
C[N+](C)=CC([SiH3])CN>>C[N+](C)=CC([SiH2-])C[NH3+],38 ± 1,36 ± 1
C[N+](C)=CC([SiH3])CN>>CN(C)CC([SiH3])C=[NH2+],44 ± 1,5 ± 1
C[N+](C)=CC([SiH3])CN>>C/N=C\C([SiH3])C[NH2+]C,88 ± 1,16 ± 1
C[N+](C)=CC([SiH3])CN>>CN(C)/C=[NH+]\CC[SiH3],101 ± 1,-6 ± 1
C/C=C(\P)C1CC1=N>>C=C(C=N)/C(P)=C/C,73 ± 1,-19 ± 1
C/C=C(\P)C1CC1=N>>C/C=C(\P)C(C)C#N,76 ± 1,-38 ± 1
C/N=C/CN=O.NCCC1=CN1>>CN(CCN=O)C1(CCN)C=N1,14 ± 1,-45 ± 1
C/N=C/CN=O.NCCC1=CN1>>C/[N+](=C/CN=O)[C-](C=N)CCN,18 ± 1,-49 ± 1
C=N[C@@]1(/C(C)=N/C)C[C@H]1F>>C/N=C(C)/C(/C=C\F)=N/C,50 ± 2,-14 ± 1